Partners for O=C(O)C1CO1: lowest calculated barriers found (gas phase, no zero-point energy; reactants and products apart; closed-shell steps only; ±0.5 kcal/mol)

- N,N-dimethylvinylamine → C[C@H](OC(=O)[C@H]1CO1)N(C)C (barrier 8 kcal/mol, reaction energy -18 kcal/mol)
- hydrogen bromide → OC(O)(Br)C1CO1 (barrier 20 kcal/mol, reaction energy +2 kcal/mol)
- vinyl alcohol → C[C@H](O)OC(=O)[C@H]1CO1 (barrier 25 kcal/mol, reaction energy -21 kcal/mol)
- furan → O=C(O[C@H]1C=CCO1)[C@H]1CO1 (barrier 31 kcal/mol, reaction energy +1 kcal/mol)
- isoprene → C=CC(C)(C)OC(=O)C1CO1 (barrier 32 kcal/mol, reaction energy -12 kcal/mol)
- 1-methoxybutadiene → CO/C=C/[C@H](C)OC(=O)[C@@H]1CO1 (barrier 33 kcal/mol, reaction energy -15 kcal/mol)
- hydrazine → NNC(O)(O)C1CO1 (barrier 33 kcal/mol, reaction energy -5 kcal/mol)
- hydrogen fluoride → OC(O)(F)C1CO1 (barrier 34 kcal/mol, reaction energy -1 kcal/mol)
- ethanol → CCOC(O)(O)C1CO1 (barrier 38 kcal/mol, reaction energy -4 kcal/mol)
- water → OC(O)(O)C1CO1 (barrier 39 kcal/mol, reaction energy 0 kcal/mol)
- hydrogen sulfide → OC(O)(S)C1CO1 (barrier 39 kcal/mol, reaction energy +4 kcal/mol)
- trimethylphosphine → C.CP(C)OC(=O)C1CO1 (barrier 64 kcal/mol, reaction energy -9 kcal/mol)